Computed reactions, easiest found (electronic energies, gas phase; relative to separate molecules; ±3 kJ/mol)

**CBC.O=C(O)C[N+](=O)[O-]**
* CB(C)O[NH+]([O-])CC(=O)O, energy change -137 kJ/mol; activation energy 78 kJ/mol